Lowest calculated barriers found (gas phase, no zero-point energy; products apart; closed-shell steps only; machine-learned potential)

{"reactant": "CC(=O)N[C@H]1C=CCC[C@H]1C(C)C", "reactions_kj_mol": [{"product": "CC(=O)/N=C/C=C\\CCCC(C)C", "barrier": 412, "reaction_energy": 102, "error": 4}]}

---

{"reactant": "C1=CCC(C2CCC2)CC1", "reactions_kj_mol": [{"product": "C=C(CC)C1CC=CCC1", "barrier": 329, "reaction_energy": -19, "error": 9}, {"product": "C=CCCC(=C)C1CCC1", "barrier": 376, "reaction_energy": 92, "error": 2}, {"product": "CC/C=C\\C=C\\C1CCC1", "barrier": 481, "reaction_energy": 72, "error": 2}, {"product": "C=C/C=C\\CCC1CCC1", "barrier": 487, "reaction_energy": 83, "error": 2}, {"product": "CC/C=C\\CC=C1CCC1", "barrier": 516, "reaction_energy": 94, "error": 2}]}

---

{"reactant": "FC(F)(F)OC1CC=CCC1", "reactions_kj_mol": [{"product": "C1=CCCC=C1.OC(F)(F)F", "barrier": 236, "reaction_energy": 63, "error": 3}, {"product": "C=CC=C.C=COC(F)(F)F", "barrier": 294, "reaction_energy": 194, "error": 3, "type": "retro-[4+2] cycloaddition"}, {"product": "C=CCC/C=C/OC(F)(F)F", "barrier": 386, "reaction_energy": 107, "error": 3}, {"product": "FC(F)F.O=C1CC=CCC1", "barrier": 549, "reaction_energy": 57, "error": 3}]}

---

{"reactant": "Clc1ccc(C2C=CCCC2)cc1", "reactions_kj_mol": [{"product": "C=CCC(C=C)c1ccc(Cl)cc1", "barrier": 378, "reaction_energy": 100, "error": 4}]}

---

{"reactant": "CC[C@H]1CCC=C[C@H]1P(C)C", "reactions_kj_mol": [{"product": "C=PC.CCC1C=CCCC1", "barrier": 191, "reaction_energy": 123, "error": 3}]}

---

{"reactant": "[SiH3][C@H]1CCC=C[C@@H]1c1cccs1", "reactions_kj_mol": [{"product": "C=CCC(C(=C)[SiH3])c1cccs1", "barrier": 349, "reaction_energy": 88, "error": 4}, {"product": "[SiH3]CC/C=C\\C=C\\c1cccs1", "barrier": 365, "reaction_energy": 53, "error": 9}]}

---

{"reactant": "O=C(O)[C@H]1C=CCC[C@@H]1CO", "reactions_kj_mol": [{"product": "O=C=O.OCC1C=CCCC1", "barrier": 206, "reaction_energy": -16, "error": 2, "type": "loss of carbon dioxide"}, {"product": "C=O.O=C(O)C1C=CCCC1", "barrier": 396, "reaction_energy": 83, "error": 2, "type": "loss of formaldehyde"}]}

---

{"reactant": "F[C@H]1CCC=C[C@@H]1C1CCC1", "reactions_kj_mol": [{"product": "C1=CC(C2CCC2)C=CC1.F", "barrier": 263, "reaction_energy": 56, "error": 3, "type": "loss of hydrogen fluoride"}]}